Computed reactions and their energies (electronic energies, gas phase; relative to separate molecules; products apart, ions in contact; closed-shell steps only; from a machine-learned potential)

Reactions of CC/C(S)=C(/F)NCNCO
- C=NCO.CCC(S)C(=N)F: energy change +38 ± 3 kJ/mol
- C=NCN/C(F)=C(/S)CC.O: energy change +50 ± 3 kJ/mol  (loss of water)

---

Reactions of CC1OCOCO1
- C=O.C=O.CC=O: energy change +166 ± 1 kJ/mol

---

Reactions of C[C@@]1(P)C2=C(O)[C@H](O2)[C@@H]1P
- C[C@]1(P)[C@@H](P)[C@H]2O[C@]21C=O: energy change -248 ± 3 kJ/mol

---

Reactions of CC(N)=C=CC(C)C
- CC(=N)/C=C/C(C)C: energy change -80 ± 2 kJ/mol  ([1,3] hydrogen shift)
- C#CC(C)N.C=CC: energy change +129 ± 2 kJ/mol  (loss of propene)
- C/C=C\C(C)=C(/C)N: energy change -63 ± 2 kJ/mol  ([1,3] shift of a group)

---

Reactions of C=C1SC1(C)Br.NC1=NCC1=O
- C[C@@]1(N2CC(=O)C2=N)S[C@@]1(C)Br: energy change -122 ± 4 kJ/mol  (addition)
- C[C@@]1(Br)S[C@@H]1C[C@@]1(N)N=CC1=O: energy change -100 ± 4 kJ/mol  (addition)
- C[C@@]1([C@@]2(N)N=CC2=O)S[C@]1(C)Br: energy change -79 ± 4 kJ/mol  (addition)
- C[C@@]1(Br)S[C@]1(C)N1CC(=O)C1=N: energy change -122 ± 4 kJ/mol  (addition)

---

Reactions of FC1=C2SCCN2CC1
- FC1C[CH-][N+]2=C1SCC2: energy change +102 ± 3 kJ/mol  (hydrogen shift)
- C=CN1CCC(F)C1=S: energy change -36 ± 3 kJ/mol
- CCSC1=NCC=C1F: energy change -13 ± 3 kJ/mol

---

Reactions of C=C1C=CC(=[OH+])C=C1
- [OH+]=C1C=CCC2=CC12: energy change +232 ± 1 kJ/mol
- [CH2+]C1=CCC(=O)C=C1: energy change +175 ± 2 kJ/mol  ([1,3] hydrogen shift)
- CC1=C=CC(=[OH+])C=C1: energy change +234 ± 1 kJ/mol  ([1,3] hydrogen shift)
- [OH+]=C1C=C[C@@]23C[C@@H]2[C@@H]13: energy change +221 ± 1 kJ/mol

---

Reactions of N#CC#CCC1CCON1
- C1=CNOC1.C=C=CC#N: energy change +118 ± 3 kJ/mol

---

Reactions of CN(C)C(S)SC(=N)F
- C[NH+](C)C([S-])SC(=N)F: energy change +56 ± 3 kJ/mol  ([1,3] hydrogen shift)
- C[N+](C)=CS.F.N#C[S-]: energy change -21 ± 3 kJ/mol
- CN(C)C(S)S.N#CF: energy change +142 ± 3 kJ/mol

---

Reactions of C=NC#CCC#N
- C1=NCN=C2CC=12: energy change +224 ± 2 kJ/mol

---

Reactions of O[C@@H](CCl)[C@H](F)C(Cl)Cl
- F.O/C(=C\C(Cl)Cl)CCl: energy change +36 ± 3 kJ/mol  (loss of hydrogen fluoride)
- C=C(O)C(F)C(Cl)Cl.Cl: energy change +68 ± 3 kJ/mol  (loss of hydrogen chloride)
- F.OC(C=C(Cl)Cl)CCl: energy change +56 ± 3 kJ/mol  (loss of hydrogen fluoride)
- Cl.OC(CCl)/C(F)=C\Cl: energy change +79 ± 3 kJ/mol  (loss of hydrogen chloride)
- FC(/C=C/Cl)C(Cl)Cl.O: energy change +68 ± 3 kJ/mol  (loss of water)
- O[C@@H](CCl)[C@H](Cl)[C@H](F)Cl: energy change +4 ± 3 kJ/mol
- CCl.O=CC(F)C(Cl)Cl: energy change +86 ± 3 kJ/mol  (loss of chloromethane)

---

Reactions of CBNC1=CC1.FC1=NCC=C1
- CBNC1(C2C=CN=C2F)CC1: energy change -186 ± 4 kJ/mol  (addition)
- CBN[C@@]12C[C@@H]1N1C[C@H]2C=C1F: energy change -82 ± 4 kJ/mol  ([4+2] cycloaddition)
- CBNC1(C2CCN=C2F)C=C1: energy change -85 ± 4 kJ/mol  (addition)